Addition, calculated barrier (gas phase, electronic energies; relative to separate molecules; closed-shell steps only; ±0.8 kcal/mol)

barrier in kcal/mol
CCC1=NC1O.CNC(=O)CF>>CCC1=N[C@@H]1O[C@](O)(CF)NC  36.8
NC1=CNOC1.O=CC1NO1>>N=C1CON[C@@H]1[C@@H](O)[C@H]1NO1  20.3
C#CC(O)PN.C#CC=S>>C#CC(OC=C=CS)PN  32.7
C=C(O)N(C)C.NO/C(O)=N\O>>CN(C)C(O)CN(O)C(=O)ON  39.1
C=C1[C@@H](Cl)[C@@H]1Cl.CCC1=CCC1>>CCC1=CC[C@H]1C1(C)[C@@H](Cl)[C@@H]1Cl  25.5
C#COCCO.FC1=CCNC1>>OCCOC#C[C@@H]1CNC[C@H]1F  87.6